Isomers by computed energy, eV (gas phase, no zero-point energy; best shapes found; ±0.03 eV)

O=C(Cl)CC(=O)NBr  0.00
O=C(Br)CC(=O)NCl  0.27
O=C(Br)/C=C(/Cl)NO  1.43
N=C(CC(=O)Br)OCl  1.46
O=C(Br)CC1(Cl)NO1  1.86

C=C1C=NNC(=C=O)C1  0.00
C=C1C=NN2C(=O)C2C1  0.63
[C]1[C@H]2C[C@@]3(C=NN12)CO3  3.27

C/C(N)=C(/C)CO  0.00
C=C(CO)C(C)N  0.22
C[C@H](N)[C@]1(C)CO1  0.52

CC1(SO)CCC(=O)N1O  0.00
CC(CC/C(O)=N/O)=S=O  0.57
C=C(CCC(=O)NO)SO  0.60
O/N=C1/CCC(SO)CO1  0.87
ONC1(O)CC=C(SO)C1  1.05